Hydrogen shift, calculated reaction energy (electronic energies, gas phase; closed-shell steps only; from a machine-learned potential)

(reaction energy; eV)
- C[C@@H]1[C@@H](O)N(C)CC1(C)C → C[C-]1C(O)[NH+](C)CC1(C)C: +2.74 ± 0.03
- FC(F)(F)c1ccc(C=S)cc1 → FC(F)(F)C1=CCC(=C=S)C=C1: +1.44 ± 0.04
- F[C@@H]1CO[C@H]1Br → F[C-]1C[OH+]C1Br: +3.91 ± 0.02
- S=Cc1ccc(Cl)cc1 → S=C=C1C=CC(Cl)=CC1: +1.52 ± 0.03
- CSC1=C(C)NCP1 → CSC1=C(C)[NH2+]C[P-]1: +1.52 ± 0.02
- C[C@@H]1[SiH2][C@H](C)N(C)C[C@H]1CF → CC1[SiH-]C(C)[NH+](C)CC1CF: +1.91 ± 0.03